Computed reactions, easiest found (gas phase, electronic energies; products apart; closed-shell steps only; from a machine-learned potential, ±0.7 kcal/mol)

Reactions of CS(=O)(=O)COC(F)(F)F

| product | barrier (kcal/mol) | reaction energy (kcal/mol) | kind |
|---|---|---|---|
| CS(=O)(O)=COC(F)(F)F | 61.3 | 49.2 | [1,3] hydrogen shift |
| C=S(=O)(O)COC(F)(F)F | 64.1 | 45.4 | [1,3] hydrogen shift |
| CS(=O)(=O)CF.O=C(F)F | 84.7 | 10.9 |  |
| CCS(=O)(=O)OC(F)(F)F | 93.7 | -10.1 |  |
| C=O.CS(=O)OC(F)(F)F | 96.8 | 23.8 | loss of formaldehyde |


Reactions of CS(=O)(=O)CC1CCC1

| product | barrier (kcal/mol) | reaction energy (kcal/mol) | kind |
|---|---|---|---|
| C=S(=O)(O)CC1CCC1 | 62.5 | 46.2 | [1,3] hydrogen shift |
| CS(=O)(O)=CC1CCC1 | 64.5 | 47.6 | [1,3] hydrogen shift |
| CS(=O)OC1CCCC1 | 74.9 | -6.9 |  |
| CS1(=O)(O)CC2CCC21 | 84.3 | 60.2 |  |
| CS1(=O)(O)CC2CC1C2 | 84.8 | 57.5 |  |
| C1=CCC1.C=S(C)(=O)O | 90.4 | 75.1 |  |
| C=S(C)(=O)OC1CCC1 | 101.9 | 53.0 | [1,3] shift of a group |


Reactions of CS(=O)(=O)Cc1ccco1

| product | barrier (kcal/mol) | reaction energy (kcal/mol) | kind |
|---|---|---|---|
| CS(=O)(O)=Cc1ccco1 | 61.2 | 43.8 | [1,3] hydrogen shift |
| C=S(=O)(O)Cc1ccco1 | 65.1 | 47.6 | [1,3] hydrogen shift |
| CS(=O)(=O)C=C=C/C=C\O | 87.7 | 39.2 |  |
| C=C=CC(=O)CS(C)(=O)=O | 93.3 | 26.0 |  |


Reactions of CC#CCS(C)(=O)=O

| product | barrier (kcal/mol) | reaction energy (kcal/mol) | kind |
|---|---|---|---|
| CC#CC=S(C)(=O)O | 61.2 | 40.1 | [1,3] hydrogen shift |
| CC1=CC1S(C)(=O)=O | 78.8 | 15.1 |  |
| C=S1(=O)CC=C(C)O1 | 98.6 | 22.1 |  |